Addition, calculated barrier and reaction energy (gas phase, no zero-point energy; relative to separate molecules; closed-shell steps only; machine-learned potential)

(barrier, reaction energy; kcal/mol)
C=C(C)CCCl.c1ccoc1>>C/C(=C/CCl)CC1CC=CO1  43.1 ± 0.8  -7.5 ± 0.8
CC(=O)CC(C)Cl.O=CO>>C/C(=C/C(C)Cl)OC(O)O  43.6 ± 0.7  +12.3 ± 0.7
C=C(C)CCCl.CS>>CSC(C)(C)CCCl  42.2 ± 0.6  -23.3 ± 0.6
C=COC.CC(Cl)CC#N>>CO[C@@H](C)N=C=C[C@H](C)Cl  38.6 ± 0.7  +4.5 ± 0.7
CC(Cl)C=O.c1cc[nH]c1>>C[C@@H](Cl)[C@@H](O)c1ccc[nH]1  58.0 ± 0.7  -20.9 ± 0.7
B.ClCCc1ccccc1>>B[C@H]1C=C[C@H](CCCl)C=C1  38.0 ± 0.8  +2.7 ± 0.7
C=C(O)C(=C)Br.OC(P)CBr>>C/C(O)=C(/Br)CPC(O)CBr  29.7 ± 0.8  -29.8 ± 0.8
BO.ClCCc1ccncc1>>OBC1C=NCC=C1CCCl  38.4 ± 0.8  -0.6 ± 0.8
CC(=O)CC(C)Cl.O=CO>>C=C(CC(C)Cl)OC(O)O  41.6 ± 0.7  +13.0 ± 0.7
C=CO.ClCCOc1ccccc1>>O=CCC1CC=CC=C1OCCCl  44.6 ± 0.9  -1.1 ± 0.9
C1=CCC=C1.OB(O)CCCl>>OB(CCCl)OC1C=CCC1  51.8 ± 0.8  -10.8 ± 0.8
BO.CC(Cl)Oc1ccccc1>>C[C@@H](Cl)OC1=C[C@@H](BO)C=CC1  49.5 ± 0.9  +0.4 ± 0.9
C=CO.CC(Cl)C#N>>CC(Cl)=C=NC(C)O  37.7 ± 0.6  +2.2 ± 0.6
COC(=O)C(C)Cl.S>>CO[C@@](O)(S)[C@@H](C)Cl  40.0 ± 0.6  +5.0 ± 0.6
BO.FC(F)(F)c1ccc(CCCl)cc1>>OBC1C=C(C(F)(F)F)CC=C1CCCl  44.7 ± 1.1  -2.2 ± 1.1
C#CCC(C)Cl.C=P>>C=P/C=C\CC(C)Cl  55.1 ± 2.1  -41.9 ± 0.6
CC(Cl)C=O.c1cc[nH]c1>>O=C[C@@H](Cl)C[C@@H]1C=CCN1  69.0 ± 0.7  +4.6 ± 0.7
Br.CC(Cl)c1ccccc1>>C[C@@H](Cl)[C@]1(Br)C=CC=CC1  43.5 ± 0.9  +13.8 ± 0.8
C=CC=C.CC(Cl)C=O>>C=CC(C)O/C=C(/C)Cl  39.4 ± 0.6  -6.3 ± 0.6
BO.ClCCc1cccs1>>BOC1C=C(CCCl)SC1  53.6 ± 0.7  +5.2 ± 0.7
Nc1ccc(CCCl)cc1.c1ccoc1>>NC1=CCC(CCCl)=CC1c1ccoc1  64.2 ± 1.1  +8.3 ± 1.1
C1=CCC=C1.CC(Cl)C(F)(F)F>>C[C@@](Cl)([C@@H]1C=CCC1)C(F)(F)F  51.8 ± 0.8  -19.8 ± 0.8
C1=CCC=C1.ClCCc1ccncc1>>ClC/C=C1/C=CN=C[C@@H]1[C@@H]1C=CCC1  42.8 ± 1.0  +9.2 ± 1.0
CC(=O)C(C)Cl.O=[O+][O-]>>CC(=O)C(C)(Cl)OOO  22.0 ± 2.1  -47.0 ± 0.6
C#N.O=C(O)CCCl>>N#CC(O)(O)CCCl  53.2 ± 0.6  +3.0 ± 0.6